[1,3] shift of a group: 7 computed examples (electronic energies, gas phase; closed-shell steps only; from a machine-learned potential)

reaction energy, barrier in kcal/mol
- C=C1C=C2OC=C(O1)C2S → C=C1C=C2[C@@H](S)[C@@]2(C=O)O1: -52.2 ± 0.7, 4.8 ± 0.7
- O=C1OC(N=S)[SiH2]1 → O=C1OC=NS[SiH2]1: -47.4 ± 2.1, 21.8 ± 2.1
- C[Si](C)(C)C[N+]#N → C=[N+]=N[Si](C)(C)C: 12.6 ± 0.5, 44.5 ± 0.5
- COC(=S)C(C)Cl → CSC(=O)C(C)Cl: -14.1 ± 0.5, 50.7 ± 0.5
- C#CC(=O)OC1=C(Cl)CC1 → C#CC(=O)C1(Cl)CCC1=O: -8.3 ± 0.7, 51.0 ± 0.7
- O=C1C(Br)=NN2CCC12 → O=C1[C@@H]2CC[C@@]1(Br)N=N2: -9.8 ± 0.7, 51.3 ± 2.1
- CC[N+]#N → C=[N+]=NC: 34.4 ± 0.3, 92.1 ± 0.3